Calculated reactions (gas phase, electronic energies; from a machine-learned potential)

CC(=O)O[C@H]1[C@@H]2[C@@H](C([NH2:1])=[O:2])[C@H]12 → CC(=O)O[C@H]1[C@@H]2[C@@H](C(=[NH:1])[OH:2])[C@H]12 ([1,3] hydrogen shift): broken N1–H3; formed O2–H3; ΔE 12.1 ± 0.8 kcal/mol; Ea = 46.1 ± 0.8 kcal/mol

CC(=O)O[C@@H]1[C@@H]2[C@H]1[C@H:1]2C(N)=[O:2] → CC(=O)O[C@@H]1[C@@H]2[C@H]1/[C:1]2=C(\N)[OH:2] ([1,3] hydrogen shift): broken C1–H3; formed O2–H3; ΔE 35.1 ± 0.8 kcal/mol; Ea = 73.3 ± 0.8 kcal/mol

NC(=O)[C@@H]1[C@H]2[C@H](OC([CH3:1])=[O:2])[C@@H]12 → NC(=O)[C@@H]1[C@H]2[C@H](OC(=[CH2:1])[OH:2])[C@@H]12 ([1,3] hydrogen shift): broken C1–H3; formed O2–H3; ΔE 28.3 ± 0.8 kcal/mol; Ea = 74.9 ± 0.8 kcal/mol

CC(C)[C@H:4]1[C@H:1]2[CH2:2][C@H:3]21 → CC(C)/[CH:4]=[CH:1]/[CH:3]=[CH2:2] (rearrangement): broken C1–C2, C3–C4; ΔE -31.9 ± 0.3 kcal/mol; Ea = 42.6 ± 0.3 kcal/mol

CC([C@H:2]1[C@H]2C[C@H:1]21)[CH3:3] → C[C@H]1[C@@H:2](C2C[CH2:1]2)[CH2:3]1 (rearrangement): broken C1–C2, C3–H4; formed C1–H4, C2–C3; ΔE -13.6 ± 0.3 kcal/mol; Ea = 78.7 ± 0.3 kcal/mol

COC[C@@H]1[C@H]2[C@@H:1](C(=[O:3])[OH:4])[C@@H:2]12 → COC[C@@H]1[C@@H]([C@@H:1]2C(=[O:4])[O:3]2)[CH2:2]1 (rearrangement): broken C1–C2, O4–H5; formed C1–O3, C2–H5; ΔE 4.6 ± 0.4 kcal/mol; Ea = 30.6 ± 0.4 kcal/mol